Computed barriers for different R in [R]CC(=O)C=C with hydrogen fluoride (addition) (electronic energies, gas phase; relative to separate molecules; lowest routes found; machine-learned potential)

R = allyl: C=CCCC(=O)C=C.F → C=CCCC(=O)C(C)F

| R | barrier (kcal/mol) | reaction energy (kcal/mol) |
|---|---|---|
| allyl | 49.8 ± 0.6 | -13.7 ± 0.6 |
| silyl | 50.2 ± 0.5 | -14.0 ± 0.5 |
| propargyl | 50.0 ± 0.6 | -13.5 ± 0.6 |
| methyl | 49.5 ± 0.5 | -13.8 ± 0.5 |
| 2-oxopropyl | 49.2 ± 0.7 | -14.4 ± 0.7 |
| H | 49.4 ± 0.4 | -13.6 ± 0.4 |
| benzyl | 49.3 ± 0.9 | -13.9 ± 0.9 |
| fluoromethyl | 49.7 ± 0.6 | -13.3 ± 0.6 |
| formyl | 49.9 ± 0.6 | -13.4 ± 0.6 |
| acetoxy | 52.9 ± 0.7 | -14.5 ± 0.7 |
| tert-butyl | 49.0 ± 0.7 | -14.0 ± 0.7 |